Isomers by computed energy, kJ/mol (gas phase, electronic energies; best shapes found; from a machine-learned potential, ±2 kJ/mol)

CCC1(C)CC[SiH2]O1 < C=C(CCO)CC[SiH3] < CC1(CC[SiH3])CCO1 < CC1(CC[SiH3])[CH-]C[OH+]1
0, 215, 236, 603

---

C=CC(=O)/C=N/N < C=CC1NNC1=O < NN/C=C\C=C=O < NN/C=C/C=C=O < NNC1C=CC1=O < O=C1C[C@H]2NN[C@@H]12
0, 26, 59, 61, 79, 136